Calculated reaction path (gas phase, electronic energies; machine-learned potential, ±3 kJ/mol)

N=C(N)C(Cl)(Br)C#CS → NC(N)(Br)C(Cl)=C=C=S

13
reactant, positions in Å
N -0.570 -0.926 1.120
C 0.516 -0.788 0.474
N 1.652 -1.551 0.553
C 0.572 0.343 -0.550
Cl 1.181 -0.274 -2.115
Br 1.885 1.660 0.129
C -0.692 1.001 -0.740
C -1.741 1.572 -0.920
S -3.177 2.399 -1.216
H -0.504 -1.695 1.784
H 1.777 -2.075 1.401
H 2.497 -1.173 0.162
H -3.881 1.796 -0.250

13
transition state, 70 kJ/mol above the reactant
N -0.965 -0.270 0.779
C 0.221 -0.439 0.290
N 1.072 -1.407 0.664
C 0.745 0.536 -0.778
Cl 1.646 -0.370 -2.040
Br 2.070 1.677 0.175
C -0.334 1.306 -1.299
C -1.501 1.620 -1.123
S -2.990 1.544 -0.378
H -1.189 -0.943 1.504
H 0.839 -2.038 1.408
H 1.980 -1.466 0.242
H -2.077 0.537 0.391

13
product, -29 kJ/mol relative to the reactant
N -0.616 -0.345 1.261
C 0.449 -0.357 0.373
N 1.143 -1.557 0.353
C 0.092 0.187 -0.980
Cl 1.236 -0.121 -2.235
Br 1.849 1.244 0.953
C -1.022 0.853 -1.216
C -2.086 1.504 -1.445
S -3.404 2.307 -1.714
H -0.330 -0.539 2.209
H 1.368 -1.893 1.277
H 1.970 -1.520 -0.223
H -1.134 0.521 1.221

Bond lengths, start to saddle to product (Å; atoms in order): C4-Br6 1.98, 1.99, 2.82; S9-H13 1.34, 1.56, 4.12; N1-H13 4.50, 1.43, 1.01; C2-Br6 2.83, 2.81, 2.20